Computed activation energies (gas phase, no zero-point energy; relative to separate molecules; closed-shell steps only; from a machine-learned potential)

reaction, barrier (kcal/mol)
CP1CC(O)=CO1 -> C=C(O)[CH-]/[O+]=P\C | 57.9 ± 2.1
CP1CC(O)=CO1 -> C=PC/C(O)=C\O | 61.6 ± 0.5
CP1CC(O)=CO1 -> CP1CC(=O)CO1 | 62.6 ± 0.5
CP1CC(O)=CO1 -> C=PCC(O)C=O | 67.5 ± 0.5
CP1CC(O)=CO1 -> C/P=C\C(O)=C/O | 78.5 ± 0.5
CP1CC(O)=CO1 -> CP(C)OC=C=O | 87.3 ± 0.5
C[C@@](P)(CN)[C@]1(C)O[C@@H]1Br -> C=C([C@H](O)Br)[C@](C)(P)CN | 56.0 ± 0.7
CPCBr.S=C1CN1 -> CP(CBr)NCC=S | 48.8 ± 0.6
CPCBr.S=C1CN1 -> SC1(CPCBr)CN1 | 66.9 ± 0.6
CC#C[C@@]12C[C@@H]1C=CP(C)C2 -> C=C(C#CC)C/C=C\C=P\C | 35.9 ± 0.8
CC#C[C@@]12C[C@@H]1C=CP(C)C2 -> CC#CC1C=CC=CP(C)C1 | 67.2 ± 0.8
CC#C[C@@]12C[C@@H]1C=CP(C)C2 -> C=C1C=CP(C)CC1=C=CC | 96.1 ± 0.8
OC1OCN(O)/C1=C(\F)[SiH3] -> O[C@@H]1OCN=C1[C@](O)(F)[SiH3] | 42.4 ± 2.1
OC1OCN(O)/C1=C(\F)[SiH3] -> O=C/C(=C(/F)[SiH3])N(O)CO | 48.0 ± 0.7
OC1OCN(O)/C1=C(\F)[SiH3] -> ON1COC2O[SiH2]C(F)=C21.[H][H] | 48.9 ± 0.7
OC1OCN(O)/C1=C(\F)[SiH3] -> ON1CO[C@@H]2O[C@@]21[C@H](F)[SiH3] | 50.5 ± 0.7
OC1OCN(O)/C1=C(\F)[SiH3] -> [O-][NH+]1COC(O)/C1=C(/F)[SiH3] | 52.6 ± 0.7
OC1OCN(O)/C1=C(\F)[SiH3] -> COC(O)/C(N=O)=C(/F)[SiH3] | 110.8 ± 0.8
CCC(C)CN=O -> C=CCC.C=NO | 47.6 ± 0.5
CCC(C)CN=O -> C/C=C\C.C=NO | 47.8 ± 0.5
CCC(C)CN=O -> CCC(C)/C=N/O | 60.9 ± 0.5